Easiest reactions found, calculated (electronic energies, gas phase; products apart; closed-shell steps only)

Reactant: FC(F)CPOc1ccccc1
Product: FC(F)C=P.O=C1C=CC=CC1
Barrier: 59.9 ± 0.8 kcal/mol
Reaction energy: 52.9 ± 0.9 kcal/mol

Reactant: FC(F)CPOc1ccccc1
Product: F.F/C=C\POc1ccccc1
Barrier: 68.3 ± 0.8 kcal/mol
Reaction energy: 21.5 ± 0.8 kcal/mol

Reactant: FC(F)CPOc1ccccc1
Product: FC1(F)CPOC12C=CC=CC2
Barrier: 81.8 ± 2.2 kcal/mol
Reaction energy: 14.0 ± 0.8 kcal/mol

Reactant: FC(F)CPOc1ccccc1
Product: O=PCC(F)F.c1ccccc1
Barrier: 86.3 ± 0.9 kcal/mol
Reaction energy: 8.3 ± 0.8 kcal/mol

Reactant: FC(F)CPOc1ccccc1
Product: FC(F)CPOC1=CC=C=CC1
Barrier: 113.2 ± 0.9 kcal/mol
Reaction energy: 77.1 ± 0.8 kcal/mol

* * *

Reactant: CP[Si](C)(C)C
Product: C.CP=[Si](C)C
Barrier: 71.1 ± 0.4 kcal/mol
Reaction energy: 33.5 ± 0.4 kcal/mol

Reactant: CP[Si](C)(C)C
Product: C.C[Si]1(C)CP1
Barrier: 91.2 ± 0.4 kcal/mol
Reaction energy: 26.5 ± 0.4 kcal/mol

Reactant: CP[Si](C)(C)C
Product: C.C=[Si](C)PC
Barrier: 93.0 ± 0.4 kcal/mol
Reaction energy: 49.8 ± 0.4 kcal/mol